Calculated relative energies of isomers, kcal/mol (electronic energies, gas phase; best shapes found; ±0.7 kcal/mol)

C=C1CNCC1(C)CS < C=C(CN)C1(C)CSC1 < C=C(CN)C(=C)CSC < CC1(C2(C)CN2)CSC1
0.0, 8.1, 9.5, 13.9

CCC1=CB(OC)C(C)O1 < CCC12C[BH-]3[O+](C1)C3(C)O2 < CCC1=CBC(C)(OC)O1 < CCC1=C[BH2-]CC(OC)=[O+]1 < CCC(=O)/C=B\C(C)OC
0.0, 34.5, 40.8, 64.9, 70.5

CSC1C(=S)C=C1C < CS/C=C(\C)C=C=S < CSC1=C(C)[C@@H]2S[C@H]12 < CS[C@@]12C(=S)[C@@H]1[C@H]2C < CSC1=C(S)C=C1C
0.0, 0.4, 16.6, 19.5, 37.1

CO[C@]1(C)OPO[C@@]1(C)S < C[C@@]1([C@@](C)(O)S)OCPO1 < C=PO[C@@](C)(O)[C@@](C)(O)S < C=C(OCPO)C(C)(O)S < C=C(OPCO)C(C)(O)S
0.0, 6.7, 11.0, 24.1, 25.8